Calculated reactions, lowest barriers found (electronic energies, gas phase; closed-shell steps only; machine-learned potential, ±0.03 eV)

reactant: FC1OC2=C1CCC2=S
product: O=C1C(=S)CC/C1=C\F
barrier: 0.84 eV
reaction energy: -1.51 eV

reactant: FC1OC2=C1CCC2=S
product: FC1OC2=C(S)CC=C21
barrier: 2.78 eV
reaction energy: 0.16 eV

reactant: FC1OC2=C1CCC2=S
product: FC1OC2=C1CC=C2S
barrier: 2.79 eV
reaction energy: 0.29 eV


reactant: C=C1C[C@@H](CCl)[C@@H](C)S1
product: C=CC(CCl)CC(C)=S
barrier: 2.60 eV
reaction energy: 0.79 eV

reactant: C=C1C[C@@H](CCl)[C@@H](C)S1
product: C=CCC(CCl)C(C)=S
barrier: 3.54 eV
reaction energy: 0.77 eV